Calculated reaction energies (gas phase, electronic energies; products apart; closed-shell steps only; ±0.6 kcal/mol)

product, reaction energy (kcal/mol)

From CC1=NC(Cl)C1
C=C(C)/N=C/Cl	-2  (ring opening)
CC1(Cl)CC=N1	3  ([1,3] shift of a group)
C=C1CC=N1.Cl	25  (loss of hydrogen chloride)
CC1=NC=C1.Cl	54  (loss of hydrogen chloride)
C=C1CC(Cl)N1	4  ([1,3] hydrogen shift)
From C=C1CCC(N)CO1
C=C(N)CCC(C)=O	-10
C=C1CC=CCO1.N	17  (loss of ammonia)
C[C@@]12CC[C@@H](CO1)N2	-11
C=C1CCC([NH3+])[CH-]O1	74  ([1,3] hydrogen shift)
C#CCCC(N)CO	27
C=C=CCC(N)CO	25
OCC1CCC=CN1	-4
C=C(CC)OCC=N	15
C=C(CCC=N)OC	14
CCC1CO[C]CN1	54
From C=C/C(=C\C)N=C=O
CC1CC=C1N=C=O	7  (ring closure (ring of 4))
CC=C=CCOC#N	41  ([3,3] sigmatropic shift)
C=CC(C=C)=NC=O	20  ([1,5] hydrogen shift)
C=C=C=CC.N#CO	66
C=CC#CC.N=C=O	30  (loss of isocyanic acid)
C#C.CC=C=NC=O	69  (loss of acetylene)
From C=C(N)/C=C(\N)OC(C)(C)O
C/C(N)=C\C(=N)OC(C)(C)O	-13  ([1,5] hydrogen shift)
C=C(N)/C=C(\N)O.CC(C)=O	9  (loss of acetone)
C=C(N)C(C(N)=O)C(C)(C)O	-25  ([1,3] shift of a group)
CC(C)(O)OC(=N)[C@@H]1C[C@H]1N	4